Loss of methanol, calculated (gas phase, no zero-point energy; products apart; closed-shell steps only; from a machine-learned potential, ±3 kJ/mol)

barrier, reaction energy in kJ/mol
- CON(C)C(Cl)C(C)C → C/N=C(/Cl)C(C)C.CO: 263, -71
- COC1C(C)=C1S → C=C1C=C1S.CO: 276, 110
- COC1(CBr)CC1(C)C → CC1(C)C/C1=C\Br.CO: 306, 114
- CO/C(C)=C(\SC)C(N)=O → C=C=C(SC)C(N)=O.CO: 323, 140
- CO/C(C)=C1/CN=N1 → C=C=C1CN=N1.CO: 347, 159
- CC/C(=C\C(C)(O)CO)NC → CC/C(=C\C(C)=O)NC.CO: 374, 24